Reactions found by calculation (gas phase, electronic energies; products apart; machine-learned potential, ±0.03 eV)

C[CH:1]([CH3:2])[CH:3](C)C(F)=[C:4]=C(F)Cl → C/[CH:3]=C(F)/[CH:4]=C(\F)Cl.C[CH:1]=[CH2:2] (loss of propene): broken C1–C3, C2–H5; formed C4–H5; activation energy 2.18 eV, energy change 0.26 eV

CC(C)[CH:1](C)C(F)=C=[C:2](F)[Cl:3] → CC(C)/[C:1](C)=C(\F)C#[C:2]F.[ClH:3] (loss of hydrogen chloride): broken C1–H4, C2–Cl3; formed Cl3–H4; activation energy 2.41 eV, energy change 1.15 eV

CC(C)[CH:1]([CH3:2])[C:3](F)=C=[C:4](F)Cl → CC(C)[CH:1]=[CH2:2].F[C:3]#C[CH:4](F)Cl (fragmentation): broken C1–C3, C2–H5; formed C4–H5; activation energy 2.93 eV, energy change 1.88 eV

CC(C)[CH:1](C)[C:2](=C=C(F)Cl)[F:3] → CC(C)[C:1](C)=[C:2]=C=C(F)Cl.[FH:3] (loss of hydrogen fluoride): broken C1–H4, C2–F3; formed F3–H4; activation energy 3.07 eV, energy change 0.67 eV

CC(C(F)=[C:2]=[C:3](F)Cl)[CH:1](C)C → C[C@H]1C(F)=[CH:2][C@:3](F)(Cl)[C:1]1(C)C (rearrangement): broken C1–H4; formed C1–C3, C2–H4; activation energy 4.32 eV, energy change -1.76 eV

CC(C)C(C(F)=[C:2]=[C:3](F)Cl)[CH3:1] → CC(C)[C@@H]1C(F)=[CH:2][C@:3](F)(Cl)[CH2:1]1 (rearrangement): broken C1–H4; formed C1–C3, C2–H4; activation energy 4.51 eV, energy change -1.71 eV

* * *

C=CC[C@@:1]1(NC)[O:2][CH2:3][C@H:4]1C → C=CC/[C:1](NC)=[CH:4]\C.[O:2]=[CH2:3] (retro-[2+2] cycloaddition): broken C1–O2, C3–C4; activation energy 1.65 eV, energy change 0.64 eV

C=CC[C@@:1]1(NC)[O:2][CH2:3][C@H:4]1C → C=CC[C:1](NC)=[O:2].C[CH:4]=[CH2:3] (retro-[2+2] cycloaddition): broken C1–C4, O2–C3; activation energy 2.32 eV, energy change -0.47 eV

CN[C@]1(C[CH:2]=[CH2:1])O[CH2:3][C@H]1C → CN[C@]12C[C@@H:2]([CH3:1])[C@H:3](O1)[C@H]2C (rearrangement): broken C3–H4; formed C1–H4, C2–C3; activation energy 4.33 eV, energy change -0.41 eV

* * *

O=C(Br)C#C[C:1]1(F)C2=C(C2)[NH:2]1 → O=C(Br)C#C/[C:1](F)=C1\CC1=[NH:2] (ring opening): broken C1–N2; activation energy 0.95 eV, energy change -2.52 eV

* * *

N[N:1]1C=C[CH:2]1O → N/[N:1]=C/C=[CH:2]/O (ring opening): broken N1–C2; activation energy 0.60 eV, energy change -1.03 eV

C1=C[CH:3]([OH:4])[N:2]1[NH2:1] → C(/C=[CH:3]/[O-:4])=[N:2]/[NH3+:1] (rearrangement): broken N2–C3, O4–H5; formed N1–H5; activation energy 1.04 eV, energy change -0.12 eV

N[N:1]1C=C[CH:2]1O → N/[N:1]=C/C=[CH:2]\O (ring opening): broken N1–C2; activation energy 1.11 eV, energy change -1.31 eV

OC1N([NH2:1])C=[CH:2]1 → OC1[N+](=[NH:1])[CH-][CH2:2]1 ([1,4] hydrogen shift): broken N1–H3; formed C2–H3; activation energy 2.96 eV, energy change 0.16 eV